Calculated reaction energies (gas phase, no zero-point energy; closed-shell steps only; ±0.9 kcal/mol)

reaction, reaction energy (kcal/mol)
C=C(C)CC(N=O)c1ccncc1 >> C=C(C)CC1=NO[C@H]2C=NC=C[C@@H]12  4.3
OB(O)CBC1CCC1 >> OB(O)CB1CCCC1  -31.1
Cc1ccc(CC(CF)N=O)cc1 >> CC1=C[C@H]2ON=C(CF)C[C@@H]2C=C1  8.1